Calculated reaction path (gas phase, no zero-point energy; machine-learned potential, ±0.6 kcal/mol)

CC1=NC(C)CCC1=N → CC1=NC(C)=C(N)CC1 ([1,5] hydrogen shift)

Start (Å)
C -0.15 2.48 1.08
C -0.08 1.15 0.40
N 0.93 0.39 0.64
C 1.03 -0.93 0.02
C 1.76 -1.85 0.98
C -0.31 -1.51 -0.42
C -1.05 -0.50 -1.28
C -1.19 0.80 -0.53
N -2.16 1.62 -0.64
H -0.14 3.28 0.34
H 0.69 2.59 1.75
H -1.09 2.58 1.63
H 1.65 -0.80 -0.87
H 1.93 -2.83 0.53
H 1.18 -1.98 1.89
H 2.72 -1.42 1.25
H -0.90 -1.74 0.48
H -0.15 -2.44 -0.96
H -2.03 -0.85 -1.59
H -0.46 -0.31 -2.19
H -2.85 1.27 -1.31

Saddle point (Å), 67 kcal/mol above the start
C -0.71 2.20 1.68
C -0.44 1.04 0.80
N 0.55 0.22 1.02
C 0.83 -0.74 0.05
C 2.20 -1.34 0.06
C -0.37 -1.57 -0.31
C -1.63 -0.64 -0.57
C -1.12 0.76 -0.49
N -0.22 1.08 -1.47
H -0.71 3.11 1.09
H 0.04 2.26 2.47
H -1.70 2.11 2.13
H 0.67 0.41 -1.14
H 2.40 -1.86 -0.87
H 2.30 -2.07 0.87
H 2.95 -0.57 0.21
H -0.64 -2.18 0.55
H -0.14 -2.24 -1.13
H -2.40 -0.85 0.16
H -2.02 -0.84 -1.57
H -0.50 0.69 -2.36

Product (Å), 0 kcal/mol from the start
C 0.79 2.40 0.39
C 0.24 1.02 0.17
N 0.75 0.05 1.06
C 0.54 -1.19 0.82
C 1.08 -2.23 1.75
C -0.19 -1.64 -0.42
C -1.30 -0.66 -0.76
C -0.77 0.74 -0.67
N -1.51 1.70 -1.37
H 0.79 2.98 -0.53
H 1.81 2.33 0.74
H 0.21 2.95 1.13
H -1.08 2.61 -1.40
H 1.69 -2.95 1.20
H 0.27 -2.79 2.21
H 1.68 -1.76 2.52
H -0.57 -2.65 -0.30
H 0.54 -1.66 -1.24
H -2.14 -0.77 -0.06
H -1.69 -0.86 -1.76
H -1.80 1.41 -2.29

Bond lengths, start to saddle to product (Å; atoms in order): C4–H13 1.10, 1.66, 4.70; N9–H13 4.52, 1.16, 1.01